Calculated barriers (gas phase, no zero-point energy; machine-learned potential, ±0.7 kcal/mol)

Reactant: CON=C=C=NC(C)(Cl)Br
Product: C=O.CC(Cl)(Br)/N=C/C#N
Barrier: 17 kcal/mol

Reactant: CON=C=C=NC(C)(Cl)Br
Product: C=C(Cl)Br.CO/N=C/C#N
Barrier: 35 kcal/mol